Calculated reactions, lowest barriers found (gas phase, electronic energies; reactants and products apart; closed-shell steps only; machine-learned potential)

Reactant: CC(=N)CC=S.CPNC#CN
Product: CPNC(=C=N)C(S)CC(C)=N
Reaction energy: -35.5 ± 0.8 kcal/mol
Barrier: 6.1 ± 0.8 kcal/mol

Reactant: CC(=N)CC=S.CPNC#CN
Product: CPN(C#CN)C(C)(N)CC=S
Reaction energy: -15.7 ± 0.8 kcal/mol
Barrier: 38.7 ± 0.8 kcal/mol

Reactant: B/C(O)=C(\O)CC
Product: CCC1[OH+][BH2-]C1=O
Reaction energy: 2.6 ± 0.5 kcal/mol
Barrier: 74.3 ± 0.5 kcal/mol

Reactant: B/C(O)=C(\O)CC
Product: C/C=C(/O)C1=[O+][BH2-]1.[H][H]
Reaction energy: 40.2 ± 0.5 kcal/mol
Barrier: 77.3 ± 0.5 kcal/mol

Reactant: B/C(O)=C(\O)CC
Product: C.C=C(O)C1=[O+][BH2-]1
Reaction energy: 25.1 ± 0.5 kcal/mol
Barrier: 77.4 ± 2.1 kcal/mol

Reactant: B/C(O)=C(\O)CC
Product: BC(=O)C(=C)O.C
Reaction energy: 18.8 ± 0.5 kcal/mol
Barrier: 79.3 ± 2.1 kcal/mol

Reactant: B/C(O)=C(\O)CC
Product: [BH2-]=C(O)/C([OH2+])=C/C
Reaction energy: 59.0 ± 0.5 kcal/mol
Barrier: 86.4 ± 0.5 kcal/mol

Reactant: B/C(O)=C(\O)CC
Product: BC(O)=C=O.CC
Reaction energy: 19.5 ± 0.5 kcal/mol
Barrier: 87.9 ± 0.5 kcal/mol

Reactant: B/C(O)=C(\O)CC
Product: B=C=C(O)CC.O
Reaction energy: 34.5 ± 0.5 kcal/mol
Barrier: 96.0 ± 0.5 kcal/mol

Reactant: ClC1=CC2=CC2OO1
Product: O=CC=C=CC(=O)Cl
Reaction energy: -102.7 ± 0.6 kcal/mol
Barrier: 0.7 ± 0.6 kcal/mol

Reactant: BC(=O)OCCBr
Product: BOCCBr.[C-]#[O+]
Reaction energy: -24.2 ± 0.5 kcal/mol
Barrier: 8.5 ± 0.5 kcal/mol

Reactant: BC(=O)OCCBr
Product: [O+]#C[BH2-]OCCBr
Reaction energy: -20.6 ± 0.5 kcal/mol
Barrier: 8.9 ± 0.5 kcal/mol

Reactant: BC(=O)OCCBr
Product: BC(=O)O.C=CBr
Reaction energy: 20.6 ± 0.5 kcal/mol
Barrier: 55.7 ± 0.5 kcal/mol

Reactant: BC(=O)OCCBr
Product: BrCCOC1BO1
Reaction energy: -1.4 ± 0.5 kcal/mol
Barrier: 57.7 ± 0.5 kcal/mol

Reactant: BC(=O)OCCBr
Product: BC(=O)OC=C.Br
Reaction energy: 23.1 ± 0.5 kcal/mol
Barrier: 64.3 ± 0.5 kcal/mol

Reactant: BC(=O)OCCBr
Product: BC(=O)OC(C)Br
Reaction energy: -2.4 ± 0.5 kcal/mol
Barrier: 70.7 ± 0.5 kcal/mol

Reactant: CCC(C)(C)N1CO1
Product: CCC(C)(C)NC=O
Reaction energy: -67.8 ± 0.6 kcal/mol
Barrier: 36.7 ± 2.1 kcal/mol

Reactant: CC(O)CSSC(C)C
Product: C=CCSSC(C)C.O
Reaction energy: 16.2 ± 0.6 kcal/mol
Barrier: 71.6 ± 0.6 kcal/mol

Reactant: CC(O)CSSC(C)C
Product: CC(C)SSC(C)CO
Reaction energy: 2.6 ± 0.6 kcal/mol
Barrier: 79.8 ± 0.7 kcal/mol

Reactant: CC(O)CSSC(C)C
Product: C.CC(C)SSCC=O
Reaction energy: 13.7 ± 0.6 kcal/mol
Barrier: 90.6 ± 0.6 kcal/mol

Reactant: C=NN(CO)CNC
Product: C/N=N/CNC.C=O
Reaction energy: 20.7 ± 0.6 kcal/mol
Barrier: 42.9 ± 0.6 kcal/mol

Reactant: C=NN(CO)CNC
Product: C=NNCNC.C=O
Reaction energy: 20.9 ± 0.6 kcal/mol
Barrier: 47.0 ± 0.6 kcal/mol

Reactant: C=NN(CO)CNC
Product: C=NC.C=NNCO
Reaction energy: 18.5 ± 0.6 kcal/mol
Barrier: 58.5 ± 0.6 kcal/mol

Reactant: C=NN(CO)CNC
Product: C#N.CNCNCO
Reaction energy: -7.5 ± 0.6 kcal/mol
Barrier: 60.1 ± 0.6 kcal/mol

Reactant: C=NN(CO)CNC
Product: C=NN(C=O)CNC.[H][H]
Reaction energy: 15.4 ± 0.6 kcal/mol
Barrier: 84.5 ± 0.6 kcal/mol

Reactant: COC1([O-])C=CC(=O)C(P(C)C)=C1
Product: COC1C(=O)C=CC([O-])=C1P(C)C
Reaction energy: -7.3 ± 0.9 kcal/mol
Barrier: 5.9 ± 0.9 kcal/mol

Reactant: COC1([O-])C=CC(=O)C(P(C)C)=C1
Product: COC1C=C([O-])C(P(C)C)=CC1=O
Reaction energy: -1.9 ± 0.9 kcal/mol
Barrier: 9.1 ± 0.9 kcal/mol